Calculated reactions, lowest barriers found (electronic energies, gas phase; products apart; closed-shell steps only; ±0.7 kcal/mol)

Reactions of CNC1=COC(=O)ONC1
→ CN[C@@]12CNOC(=O)[C@@H]1O2: Ea = 42.4 kcal/mol, ΔE = 4.2 kcal/mol
→ CN/C(C=O)=C/N.O=C=O: Ea = 55.4 kcal/mol, ΔE = -57.2 kcal/mol  (loss of carbon dioxide)
→ CNC1=COC2(O)ON2C1: Ea = 60.8 kcal/mol, ΔE = 12.0 kcal/mol
→ C/N=C1\CNOC(=O)OC1: Ea = 61.4 kcal/mol, ΔE = -2.6 kcal/mol  ([1,3] hydrogen shift)
→ C/N=C1/CNO[C@@]2(O)O[C@@H]12: Ea = 83.6 kcal/mol, ΔE = 18.8 kcal/mol